CC(=O)C(C)C with 7 partners: lowest computed barriers found (electronic energies, gas phase; relative to separate molecules; closed-shell steps only)

| partner | products | barrier (kJ/mol) | reaction energy (kJ/mol) |
|---|---|---|---|
| hydroxylamine | CC(C)C(C)(O)NO | 139 ± 2 | -55 ± 2 |
| methanol | COC(C)(O)C(C)C | 140 ± 1 | -43 ± 1 |
| methyl vinyl ether | COC(C)OC(C)=C(C)C | 148 ± 2 | -32 ± 2 |
| 1-methoxybutadiene | C=CCC(OC)OC(C)=C(C)C | 165 ± 2 | -9 ± 2 |
| pyridine | CC(C)[C@@]1(C)O[C@@H]2C=C[C@H]1C=N2 | 170 ± 4 | 81 ± 4 |
| imidazole | CC(C)[C@@](C)(O)[C@@H]1C=NC=N1 | 180 ± 3 | 24 ± 3 |
| hydrogen cyanide | CC(=O)C(C)(C)C=N | 355 ± 3 | -39 ± 2 |